Calculated start, saddle point and product (gas phase, no zero-point energy; ±0.7 kcal/mol)

C[C@]12CC[C@H](N1)C(Cl)=C2S → C=C.Cc1[nH]cc(Cl)c1S (retro-[4+2] cycloaddition)

Reactant (Å):
C -0.462 2.185 -0.040
C -0.205 0.702 -0.074
C 1.293 0.266 -0.067
C 1.223 -1.174 -0.632
C -0.308 -1.338 -0.859
N -0.747 0.011 -1.266
C -0.924 -1.377 0.518
Cl -1.324 -2.818 1.344
C -0.857 -0.139 1.018
S -1.154 0.471 2.614
H 0.019 2.666 -0.893
H -0.051 2.624 0.868
H -1.530 2.391 -0.080
H 1.727 0.318 0.930
H 1.864 0.925 -0.722
H 1.756 -1.259 -1.578
H 1.618 -1.924 0.050
H -0.609 -2.134 -1.533
H -0.211 0.303 -2.081
H -1.308 -0.729 3.188

Transition state (Å), 34.8 kcal/mol above it:
C -0.519 2.231 -0.123
C -0.497 0.739 -0.116
C 1.535 0.134 0.042
C 1.487 -1.167 -0.471
C -0.590 -1.320 -0.911
N -0.732 0.014 -1.283
C -1.037 -1.366 0.434
Cl -1.252 -2.807 1.331
C -0.964 -0.094 0.947
S -1.129 0.448 2.592
H 0.037 2.620 -0.975
H -0.051 2.609 0.786
H -1.539 2.615 -0.170
H 1.674 0.291 1.103
H 1.911 0.932 -0.585
H 1.828 -1.347 -1.483
H 1.587 -2.013 0.195
H -0.707 -2.110 -1.634
H -0.252 0.319 -2.115
H -0.977 -0.761 3.146

Product (Å), at 8.0 kcal/mol:
C -0.793 2.005 -0.230
C -1.050 0.543 -0.160
C 2.474 0.442 0.346
C 2.235 -0.639 -0.394
C -1.466 -1.527 -0.953
N -1.286 -0.204 -1.278
C -1.359 -1.617 0.407
Cl -1.499 -3.048 1.332
C -1.088 -0.314 0.923
S -0.914 0.148 2.602
H 0.069 2.217 -0.863
H -0.585 2.382 0.768
H -1.654 2.545 -0.626
H 1.714 0.861 0.991
H 3.438 0.932 0.334
H 2.999 -1.061 -1.033
H 1.273 -1.133 -0.375
H -1.663 -2.280 -1.693
H -1.298 0.160 -2.211
H 0.268 -0.443 2.819

Changing bonds at start, saddle and product (Å; atoms numbered as listed): C2–C3 1.56, 2.13, 3.56; C4–C5 1.56, 2.13, 3.85